Calculated barriers (gas phase, electronic energies; ±0.6 kcal/mol)

CN[C@@H](O)[C@](O)(P)CF
  CN.O=CC(O)(P)CF   barrier 36 kcal/mol
  C/N=C/C(O)(P)CF.O   barrier 62 kcal/mol
  C/N=C\O.OC(P)CF   barrier 70 kcal/mol